Lowest calculated barriers found (electronic energies, gas phase; products apart; closed-shell steps only)

Reactant: C=N/C(=C\CC)C1CC1
Product: C/C=C/C(=N\C)C1CC1
Barrier: 35.4 ± 0.7 kcal/mol
Reaction energy: -3.5 ± 0.6 kcal/mol

Reactant: C=N/C(=C\CC)C1CC1
Product: CCC1CN=C1C1CC1
Barrier: 41.3 ± 0.6 kcal/mol
Reaction energy: -0.2 ± 0.6 kcal/mol

Reactant: C=N/C(=C\CC)C1CC1
Product: C=NC(=C\CC)/C=C/C
Barrier: 83.0 ± 0.6 kcal/mol
Reaction energy: -9.9 ± 0.6 kcal/mol

* * *

Reactant: CC[C@@H](C)[C@@H](C)OOC
Product: CCC(C)C(C)=O.CO
Barrier: 40.9 ± 2.0 kcal/mol
Reaction energy: -53.1 ± 0.4 kcal/mol

Reactant: CC[C@@H](C)[C@@H](C)OOC
Product: C=CC(C)CC.COO
Barrier: 62.3 ± 0.4 kcal/mol
Reaction energy: 21.4 ± 0.4 kcal/mol

Reactant: CC[C@@H](C)[C@@H](C)OOC
Product: C/C=C(/C)CC.COO
Barrier: 65.2 ± 0.4 kcal/mol
Reaction energy: 19.1 ± 0.4 kcal/mol

* * *

Reactant: C=C(C)SCCF
Product: C=CF.CC(C)=S
Barrier: 51.0 ± 0.5 kcal/mol
Reaction energy: 19.5 ± 0.5 kcal/mol

Reactant: C=C(C)SCCF
Product: C=CSC(=C)C.F
Barrier: 65.0 ± 0.5 kcal/mol
Reaction energy: 13.7 ± 0.5 kcal/mol

Reactant: C=C(C)SCCF
Product: C#CC.FCCS
Barrier: 85.1 ± 0.6 kcal/mol
Reaction energy: 36.5 ± 0.5 kcal/mol

Reactant: C=C(C)SCCF
Product: CC1(C)SCC1F
Barrier: 95.4 ± 0.5 kcal/mol
Reaction energy: -7.9 ± 0.5 kcal/mol